[3,3] sigmatropic shift, calculated (gas phase, electronic energies; closed-shell steps only; machine-learned potential, ±0.7 kcal/mol)

(barrier; kcal/mol)
FCCC1=C=NN=CCO1>>C=CN1N=C1C(=O)CCF  32
C=NC(C)(CC=O)OC>>C=COC/N=C(/C)OC  42
C=C1CC(C)=COC1NC>>CNC=C1CC(C)(C=O)C1  44
C=N/C(OC=O)=C(/C)OC>>COC(C)=C=NCOC=O  45
C=COC(C)C(C)=O>>C/C=C(\C)OCC=O  48
C=C1OBC(=O)OC1O>>O=C1BO/C(=C/O)CO1  57